Computed activation energies (electronic energies, gas phase; relative to separate molecules; closed-shell steps only; from a machine-learned potential)

{"reactant": "COC[C@H]1CC[C@H]1[N+](=O)[O-]", "reactions_ev": [{"product": "COC[C@H]1CC[C@H]1ON=O", "barrier": 2.73, "error": 0.03, "type": "[1,2] shift of a group"}, {"product": "C=CCOC.C=C[N+](=O)[O-]", "barrier": 2.89, "error": 0.09, "type": "retro-[2+2] cycloaddition"}, {"product": "COC/C=C/C/C=[N+](/[O-])O", "barrier": 2.99, "error": 0.09}, {"product": "COCC1CCC=[N+]([O-])O1", "barrier": 3.28, "error": 0.09, "type": "[1,3] shift of a group"}, {"product": "COCC1C=[N+]([O-])OCC1", "barrier": 3.34, "error": 0.03, "type": "[1,3] shift of a group"}]}

* * *

{"reactant": "C=CCC1CCC1", "reactions_ev": [{"product": "C1=CCC1.C=CC", "barrier": 2.63, "error": 0.01, "type": "loss of propene"}, {"product": "C=C.C=CCC=C", "barrier": 2.95, "error": 0.09, "type": "retro-[2+2] cycloaddition"}, {"product": "C=CCC(=C)CC", "barrier": 3.45, "error": 0.09}, {"product": "CC1CC12CCC2", "barrier": 3.56, "error": 0.09}, {"product": "C=C/C=C/CCC", "barrier": 3.89, "error": 0.01}, {"product": "C=C/C=C\\CCC", "barrier": 3.92, "error": 0.01}, {"product": "C[C@H]1C[C@@H]2C[C@H]1C2", "barrier": 4.06, "error": 0.02}, {"product": "C[C@H]1C[C@@H]2CC[C@@H]21", "barrier": 4.33, "error": 0.01}, {"product": "C[C@H]1C[C@H]2CC[C@H]21", "barrier": 4.35, "error": 0.01}, {"product": "C1C[C@H]2CC[C@H]2C1", "barrier": 4.41, "error": 0.01}, {"product": "C1C[C@@H]2C[C@H](C1)C2", "barrier": 4.53, "error": 0.02}]}

* * *

{"reactant": "N=C1N=C1C(=O)F.OC1[BH2-][SH+]1", "reactions_ev": [{"product": "N=C1N=C1[C@H](F)OB[C@H](O)S", "barrier": 0.75, "error": 0.03}, {"product": "N=C1N=C1C(O)(F)OC1[BH2-][SH+]1", "barrier": 1.63, "error": 0.03, "type": "addition"}]}

* * *

{"reactant": "C=CONC.CCSCNN", "reactions_ev": [{"product": "CCSCN(N)C(C)ONC", "barrier": 2.31, "error": 0.03, "type": "addition"}]}

* * *

{"reactant": "CC1(Cl)N=NCC/C1=C\\N", "reactions_ev": [{"product": "CC1=NN=CC/C1=C\\N.Cl", "barrier": 1.33, "error": 0.03, "type": "loss of hydrogen chloride"}, {"product": "C=NN1[C@H](N)C(=C)[C@]1(C)Cl", "barrier": 2.28, "error": 0.03, "type": "[3,3] sigmatropic shift"}, {"product": "C[C@]1(Cl)N2NCC[C@]21C=N", "barrier": 2.6, "error": 0.03}, {"product": "CC1(Cl)[N-]NCC=C1C=[NH2+]", "barrier": 3.08, "error": 0.03, "type": "hydrogen shift"}, {"product": "C[C@]1(Cl)N2N=CC[C@]21CN", "barrier": 3.26, "error": 0.03}, {"product": "C=C(C=N)C(C)(Cl)/N=N\\C", "barrier": 3.79, "error": 0.03}]}

* * *

{"reactant": "O=C(O)C[C@H]1CC[C@H]1c1cccs1", "reactions_ev": [{"product": "O=C(O)C/C=C/C/C=C1\\CC=CS1", "barrier": 2.85, "error": 0.04}, {"product": "O.O=C=C[C@H]1CC[C@H]1c1cccs1", "barrier": 3.42, "error": 0.04, "type": "loss of water"}, {"product": "O=C(O)C[C@H]1CC[C@H]1C=C=CC=S", "barrier": 4.42, "error": 0.04}]}